Calculated start, saddle point and product (gas phase, no zero-point energy; ±0.7 kcal/mol)

C[C@](O)(Cl)[C@@]1(O)N[C@@H]1N=O → CC(O)(Cl)C(=O)N/C=N\O

17
reactant, positions in Å
C 1.05 1.04 1.34
C 1.13 0.32 0.02
O 2.18 -0.56 0.08
Cl 1.43 1.57 -1.28
C -0.14 -0.42 -0.40
O 0.16 -1.25 -1.46
N -1.08 -0.93 0.56
C -1.49 0.22 -0.26
N -2.48 -0.01 -1.30
O -2.53 -1.15 -1.70
H 1.98 1.57 1.49
H 0.93 0.32 2.15
H 0.23 1.76 1.36
H 2.11 -1.15 -0.68
H -0.61 -1.83 -1.58
H -0.88 -0.64 1.51
H -1.58 1.20 0.17

17
transition state, 10.8 kcal/mol above the reactant
C 1.10 1.00 1.34
C 1.15 0.28 0.01
O 2.27 -0.54 0.02
Cl 1.29 1.51 -1.31
C -0.07 -0.58 -0.30
O 0.05 -1.35 -1.33
N -1.09 -0.87 0.61
C -1.67 0.21 -0.20
N -2.34 -0.02 -1.34
O -2.23 -1.18 -1.84
H 2.01 1.58 1.45
H 1.06 0.27 2.15
H 0.25 1.68 1.39
H 2.25 -1.07 -0.79
H -0.98 -1.57 -1.60
H -0.90 -0.49 1.54
H -1.73 1.21 0.20

17
product, -45.6 kcal/mol relative to the reactant
C 1.46 0.24 1.65
C 1.48 0.18 0.14
O 2.42 -0.71 -0.27
Cl 1.86 1.87 -0.49
C 0.13 -0.17 -0.51
O 0.10 -1.06 -1.35
N -0.94 0.55 -0.11
C -2.25 0.53 -0.65
N -2.97 -0.45 -1.04
O -2.45 -1.72 -0.97
H 2.47 0.46 1.99
H 1.15 -0.73 2.04
H 0.79 1.01 2.02
H 2.09 -1.12 -1.08
H -1.49 -1.67 -1.14
H -0.73 1.37 0.44
H -2.73 1.49 -0.67

Bond lengths, start to saddle to product (Å; atoms in order): C5–C8 1.50, 1.78, 2.48; O6–H15 0.97, 1.09, 1.72; O10–H15 2.05, 1.33, 0.98